Isomers by computed energy, kcal/mol (gas phase, electronic energies; best shapes found; ±0.6 kcal/mol)

| isomer | energy |
|---|---|
| CCC(=O)CCSC | 0.0 |
| C=CC(O)CCSC | 17.1 |
| CS[C@@H]1C[C@@H](O)[C@H]1C | 17.6 |
| CSCC[C@@H]1O[C@H]1C | 24.3 |

---

| isomer | energy |
|---|---|
| C=C(C)COC(=O)/C=C\SC | 0.0 |
| C=C(C)CO/C(O)=C/C1CS1 | 21.9 |
| C=C1CO[C@@H]2O[C@H]2[C@@H](SC)C1 | 49.0 |

---

| isomer | energy |
|---|---|
| COC(C=C=O)C1=COCC1 | 0.0 |
| C#CCCOC(=O)/C=C/OC | 2.7 |
| CO[C@H]1[C@@H]2[C@H]1[C@]21CCOC1=O | 5.0 |
| C=C1CC1OC(=O)/C=C/OC | 10.0 |
| CO/C=C/C1(O)C=C=CCO1 | 43.2 |

---

| isomer | energy |
|---|---|
| C[C@]12C[C@@H](N)[C@@H](F)[C@H]1O2 | 0.0 |
| C[C@@]12C[C@H](F)[C@@H](C1)NO2 | 15.5 |
| CC1(C)CC(F)C=NO1 | 16.1 |
| CC1=C[C@H](F)[C@H](NO)C1 | 21.0 |
| C=C1C[C@H](F)[C@H](NO)C1 | 23.3 |
| C=C1C[C@H](F)[C@@H](C)NO1 | 25.5 |